Calculated start, saddle point and product (electronic energies, gas phase; from a machine-learned potential, ±2 kJ/mol)

C/C=C(/[SiH3])C(S)C=N → C#N.CC/C([SiH3])=C/S (loss of hydrogen cyanide)

Reactant (Å):
C -2.13 -0.48 -1.01
C -1.18 0.62 -0.63
C -0.08 0.52 0.14
Si 0.97 2.05 0.41
C 0.36 -0.79 0.73
S 1.29 -0.59 2.29
C 1.25 -1.61 -0.19
N 1.48 -1.39 -1.42
H -2.19 -0.55 -2.09
H -1.83 -1.45 -0.63
H -3.13 -0.25 -0.65
H -1.43 1.60 -1.04
H 2.39 1.77 0.16
H 0.81 2.61 1.76
H 0.49 3.06 -0.57
H -0.50 -1.42 0.97
H 0.25 -0.16 3.02
H 1.71 -2.48 0.28
H 0.99 -0.55 -1.72

Transition state (Å), 180 kJ/mol above it:
C -1.95 -0.53 -1.15
C -0.78 0.42 -0.98
C -0.08 0.55 0.25
Si 0.92 2.10 0.58
C 0.21 -0.64 0.94
S 1.28 -0.60 2.38
C 1.24 -1.57 -0.39
N 1.05 -1.36 -1.57
H -2.20 -0.63 -2.21
H -1.72 -1.53 -0.78
H -2.83 -0.16 -0.63
H -0.90 1.35 -1.54
H 2.37 1.84 0.53
H 0.57 2.67 1.90
H 0.56 3.07 -0.47
H -0.54 -1.42 0.99
H 0.31 -0.59 3.30
H 1.86 -2.22 0.20
H 0.15 -0.26 -1.54

Product (Å), at +17 kJ/mol:
C -2.04 -0.56 -1.04
C -1.00 0.54 -0.98
C -0.13 0.56 0.26
Si 1.15 1.92 0.40
C -0.26 -0.37 1.21
S 0.84 -0.47 2.59
C 2.04 -1.65 -0.74
N 1.84 -1.68 -1.87
H -2.61 -0.49 -1.96
H -1.58 -1.54 -1.01
H -2.75 -0.48 -0.21
H -1.48 1.52 -1.09
H 2.50 1.33 0.54
H 0.89 2.76 1.58
H 1.10 2.73 -0.82
H -1.00 -1.16 1.16
H 0.10 -1.30 3.33
H 2.22 -1.61 0.32
H -0.33 0.45 -1.85

Bond lengths, start to saddle to product (Å; atoms in order): C5-C7 1.52, 1.92, 3.28; N8-H19 1.02, 1.43, 3.04; C2-H19 2.70, 1.28, 1.09


C#CCOOC.C=[O+]C → C#CC[O+](C)OC.C=O (substitution at carbon)

Reactant (Å):
C 1.17 1.83 2.04
O 1.29 0.83 1.04
O 0.02 0.13 1.00
C 0.21 -1.09 1.73
C -0.95 -1.92 1.45
C -1.91 -2.60 1.21
H 1.03 1.39 3.02
H 0.36 2.51 1.80
H 2.13 2.36 2.01
H 0.29 -0.88 2.80
H 1.13 -1.58 1.39
H -2.76 -3.21 1.03
C -0.35 0.74 -3.80
O -0.09 -0.25 -3.10
C -0.07 -0.14 -1.61
H -0.57 1.70 -3.35
H -0.33 0.59 -4.88
H -0.35 0.87 -1.33
H -0.79 -0.89 -1.27
H 0.94 -0.39 -1.33

Transition state (Å), 41 kJ/mol above it:
C 0.97 1.87 1.98
O 1.23 0.87 0.99
O 0.01 0.10 0.84
C 0.25 -1.17 1.52
C -0.93 -1.98 1.32
C -1.91 -2.66 1.14
H 0.73 1.42 2.94
H 0.17 2.53 1.65
H 1.91 2.42 2.04
H 0.42 -0.95 2.57
H 1.15 -1.63 1.09
H -2.77 -3.27 1.00
C -0.08 0.71 -3.73
O -0.25 -0.25 -3.00
C -0.12 -0.08 -1.10
H 0.14 1.70 -3.32
H -0.14 0.59 -4.81
H -0.59 0.90 -1.11
H -0.74 -0.96 -0.99
H 0.95 -0.16 -1.15

Product (Å), at -24 kJ/mol:
C 0.82 1.75 2.35
O 1.32 0.76 1.44
O 0.16 -0.02 1.01
C 0.49 -1.45 1.36
C -0.65 -2.26 1.04
C -1.60 -2.96 0.79
H 0.37 1.28 3.22
H 0.12 2.41 1.85
H 1.72 2.28 2.63
H 0.70 -1.40 2.42
H 1.38 -1.70 0.79
H -2.43 -3.59 0.57
C -0.47 0.96 -4.25
O -0.35 0.70 -3.07
C 0.00 0.22 -0.45
H -0.36 1.99 -4.62
H -0.70 0.18 -4.99
H -0.21 1.28 -0.54
H -0.84 -0.40 -0.75
H 0.93 -0.06 -0.93

Bond lengths, start to saddle to product (Å; atoms in order): O14-C15 1.50, 1.92, 2.69; O3-C15 2.62, 1.96, 1.49


C=C(OC)OC(C)(N)CC=O → C=C(O)OC.CC(=N)CC=O

Reactant (Å):
C -2.08 -1.56 0.33
C -0.81 -1.28 0.04
O 0.29 -1.70 0.72
C 0.03 -2.48 1.88
O -0.48 -0.55 -1.04
C 0.39 0.62 -0.87
C 0.19 1.39 -2.16
N 1.78 0.29 -0.72
C -0.08 1.41 0.35
C 0.73 2.67 0.53
O 0.31 3.76 0.24
H -2.35 -2.23 1.13
H -2.85 -1.14 -0.28
H 1.00 -2.68 2.33
H -0.59 -1.92 2.58
H -0.46 -3.41 1.62
H 0.82 2.27 -2.18
H 0.45 0.75 -3.00
H -0.85 1.69 -2.26
H 2.12 -0.16 -1.57
H 1.90 -0.37 0.03
H 0.04 0.79 1.24
H -1.13 1.67 0.23
H 1.74 2.54 0.94

Transition state (Å), 140 kJ/mol above it:
C -1.91 -1.53 0.98
C -0.75 -1.66 0.28
O 0.50 -1.45 0.95
C 0.51 -1.48 2.37
O -0.56 -1.81 -0.96
C 0.42 0.94 -1.45
C 0.17 1.75 -2.68
N 1.23 -0.05 -1.48
C -0.27 1.30 -0.19
C 0.68 1.44 0.98
O 0.40 2.09 1.95
H -1.94 -1.38 2.05
H -2.83 -1.70 0.45
H 1.55 -1.45 2.68
H -0.02 -0.62 2.79
H 0.04 -2.39 2.73
H 0.38 2.80 -2.48
H 0.75 1.40 -3.53
H -0.89 1.66 -2.91
H 1.65 -0.34 -2.35
H 1.17 -0.77 -0.74
H -0.96 0.47 0.09
H -0.85 2.21 -0.30
H 1.65 0.91 0.91

Product (Å), at +13 kJ/mol:
C -1.74 -2.42 1.54
C -0.73 -1.99 0.78
O 0.39 -1.35 1.22
C 0.47 -1.12 2.61
O -0.70 -2.15 -0.55
C 0.35 1.02 -1.81
C 0.75 2.16 -2.70
N 0.69 -0.20 -1.99
C -0.43 1.37 -0.58
C 0.52 1.65 0.58
O 0.36 2.53 1.38
H -1.73 -2.33 2.61
H -2.57 -2.90 1.06
H 1.42 -0.62 2.78
H -0.35 -0.48 2.95
H 0.45 -2.06 3.16
H 1.27 2.92 -2.13
H 1.39 1.82 -3.52
H -0.14 2.63 -3.12
H 1.25 -0.31 -2.83
H -0.07 -1.53 -0.96
H -1.04 0.52 -0.29
H -1.06 2.24 -0.72
H 1.38 0.96 0.64

Changing bonds at start, saddle and product (Å; atoms numbered as listed): O5-C6 1.47, 2.96, 3.58; N8-H21 1.01, 1.03, 1.84; O5-H21 2.62, 2.03, 0.98